Loss of methanol, calculated barrier and reaction energy (gas phase, electronic energies; products apart; closed-shell steps only; from a machine-learned potential)

(barrier, reaction energy; eV)
CO[C@H](O)O[C@@]1(F)O[C@H](C)S1>>CO.C[C@H]1O[C@](F)(OC=O)S1  1.96 ± 0.03  +0.30 ± 0.03
COC(C)(N)C(=S)N(C)O>>CC(=N)C(=S)N(C)O.CO  2.20 ± 0.03  +0.60 ± 0.03
COC(C)(C)C(C)(C)F>>C=C(C)C(C)(C)F.CO  2.93 ± 0.03  +0.77 ± 0.03
CO[C@H]1CCO[C@H]1C>>CC1C=CCO1.CO  2.98 ± 0.01  +0.72 ± 0.01
COC[C@H]1CCC=C[C@H]1C>>C=C1CCC=CC1C.CO  3.17 ± 0.02  +0.62 ± 0.02
CO[C@H]1CCC=C[C@H]1CC(C)=O>>CC(=O)CC1C=CCC=C1.CO  3.24 ± 0.02  +0.71 ± 0.02